Calculated reactions (gas phase, no zero-point energy; relative to separate molecules; ±0.3 kcal/mol)

Reactant: C=CCCl.Cl
Product: CC(Cl)CCl
Barrier: 37.8 kcal/mol

Reactant: C=CCCl.Cl
Product: ClCCCCl
Barrier: 42.9 kcal/mol